Loss of acetone, calculated (gas phase, no zero-point energy; products apart; closed-shell steps only; from a machine-learned potential, ±0.03 eV)

barrier, reaction energy in eV
CC(C)(N)OCN>>CC(C)=O.NCN  2.55  0.36
C=C(C)O[C@@H](N)[C@@H](C)O>>CC(C)=O.CC(O)C=N  1.63  0.18
C=C(C)O[C@@H](N)[C@@H](C)O>>C/C(O)=C/N.CC(C)=O  1.90  0.11
CC(C)(O)/C(=N/N)NN>>CC(C)=O.N/N=C\NN  3.78  0.68